Loss of hydrogen fluoride: 6 computed examples (electronic energies, gas phase; products apart; closed-shell steps only; ±0.6 kcal/mol)

(barrier, reaction energy; kcal/mol)
O=C(F)CC1(NO)C=C1F | F.O=C1CC2(C=C2F)NO1 | 38.0 | 2.8
CN(/C=C/F)CO | C#CN(C)CO.F | 76.3 | 27.5
C/C=C(/C)C(N)F | C/C=C(/C)C=N.F | 37.3 | 11.3
C[C@]1(F)N=CC[C@H]1F | CC1=NC=CC1F.F | 55.9 | 17.2
O=C=NC1(F)C=CC1 | F.O=C=NC1=CC=C1 | 72.3 | 47.9
CPC/C(F)=C/C=N | CPC=C=CC=N.F | 82.3 | 26.3